Calculated reactions, lowest barriers found (electronic energies, gas phase; relative to separate molecules; ±0.04 eV)

BC(=C)C#CO.C=CSC#CC
- BC(=C)C(=C=O)/C(C)=C/SC=C: barrier 0.80 eV, ΔE = -2.96 eV